Substituent effects on [R]C#C with methoxide (addition), calculated (gas phase, no zero-point energy; relative to the pair in contact; lowest routes found; from a machine-learned potential)

R = isopropenyl: C#CC(=C)C.C[O-] → [CH-]=C(OC)C(=C)C

| R | barrier (kJ/mol) | reaction energy (kJ/mol) |
|---|---|---|
| isopropenyl | 21 ± 1 | -47 ± 1 |
| tert-butyl | 26 ± 1 | -21 ± 1 |
| oxiranyl | 36 ± 1 | -34 ± 1 |
| vinyl | 38 ± 1 | -31 ± 1 |
| 4-chlorophenyl | 42 ± 3 | -45 ± 3 |